[1,3] hydrogen shift, calculated barrier and reaction energy (gas phase, no zero-point energy; closed-shell steps only)

(barrier, reaction energy; kJ/mol)
N=C([O-])CS → [NH-]/C(O)=C\S: 220 ± 1, 120 ± 1
C=C(N)C(N)COC → C=C([NH3+])[C-](N)COC: 321 ± 2, 230 ± 2
CC=C=C(C)OC(=N)C[SiH3] → CC=C=C(C)O/C(N)=C/[SiH3]: 261 ± 3, 25 ± 3
CC1(S)CC(C=S)=N1 → CC1([S-])CC(C=S)=[NH+]1: 150 ± 2, 89 ± 9
CCOC(PCO)C(C)=O → CCO/C(PCO)=C(\C)O: 290 ± 3, 31 ± 3
CC(=N)/C(N)=N\OS → CC(=N)C(=N)NOS: 207 ± 2, 32 ± 2
C=C1NC(OC)=CN1O → C=C1[NH+]=C(OC)CN1[O-]: 216 ± 3, 159 ± 3
O=COC1CSCC(=S)O1 → O=COC1CSC=C(S)O1: 228 ± 3, 16 ± 3
C=C(C)C(N)(CC)CF → C=C(C)C([NH3+])([CH-]F)CC: 310 ± 3, 296 ± 3
C[C@H]1C(=O)[C@@H]2NS[C@H]1O2 → CC1=C(O)[C@@H]2NS[C@H]1O2: 355 ± 3, 59 ± 3
O=C(F)PC=C1CC1 → O/C(F)=P/C=C1CC1: 245 ± 2, 75 ± 2
C=C(O)O/C=C1\CO1 → CC(=O)O/C=C1\CO1: 203 ± 1, -120 ± 1
CCC(O)=C=C(C)[SiH2]C → CCC(=O)/C=C(/C)[SiH2]C: 207 ± 3, -105 ± 3
CCNCNC(=O)[SiH3] → CCNC/N=C(/O)[SiH3]: 202 ± 2, 44 ± 2
CC/C(C)=C1\CC1N → CC/C(C)=C1\[CH-]C1[NH3+]: 272 ± 2, 246 ± 2